CS(=O)(=O)C1CO1 with 6 partners: lowest computed barriers found (gas phase, no zero-point energy; reactants and products apart; closed-shell steps only; machine-learned potential)

| partner | products | barrier (kcal/mol) | reaction energy (kcal/mol) |
|---|---|---|---|
| silane | C[SH](=O)(O[SiH3])C1CO1 | 42 ± 1 | 16 ± 1 |
| dimethylamine | CN(C)CC=O.CS(=O)O | 12 ± 1 | -16 ± 1 |
| pyrrole | CS(=O)(=O)C(CO)c1ccc[nH]1 | 55 ± 2 | -46 ± 1 |
| phosphaethene | C1CP1.CS(=O)(=O)C=O | 31 ± 1 | -21 ± 1 |
| nitrone | CN(COS(C)=O)OCC=O | 15 ± 1 | -25 ± 1 |
| phosphine | CS(=O)(O)(P)C1CO1 | 56 ± 1 | 49 ± 1 |